Computed reactions and their energies (gas phase, no zero-point energy; products apart; closed-shell steps only; from a machine-learned potential, ±0.8 kcal/mol)

reactant: CP(C)OC(C)(C(=[CH2:3])[CH3:4])[CH:2]=[CH2:1]
product: CP(C)OC1(C)C(=[CH2:4])[CH2:3][CH2:1][CH2:2]1
bonds: broken C4–H5; formed C1–C3, C2–H5
reaction energy: -19.1 kcal/mol

reactant: CP(C)O[C:2](C)(C=[CH2:1])[C:3](C)=[CH2:4]
product: CP(C)O/[C:2](C)=C/[CH3:1].C[C:3]#[CH:4]
bonds: broken C2–C3, C4–H5; formed C1–H5
reaction energy: 32.2 kcal/mol

reactant: CC(C(C)(OP(C)C)[CH:2]=[CH2:1])=[CH2:3]
product: CC1=[CH:3][CH2:1][CH2:2]C1(C)OP(C)C
bonds: broken C3–H4; formed C1–C3, C2–H4
reaction energy: -22.4 kcal/mol